Calculated reactions, lowest barriers found (gas phase, no zero-point energy; relative to separate molecules; products apart, ions in contact; closed-shell steps only; machine-learned potential)

**CC1=C[C@@H]2O[C@]2(C)N1**

| product | barrier (kJ/mol) | reaction energy (kJ/mol) |
|---|---|---|
| CC(=N)/C=C\C(C)=O | 70 ± 2 | -30 ± 2 |
| CC1=CC(=O)C(C)N1 | 132 ± 3 | -120 ± 2 |
| C=C1NC(C)=CC1O | 167 ± 2 | -33 ± 2 |

**CC1C=C1O**

| product | barrier (kJ/mol) | reaction energy (kJ/mol) |
|---|---|---|
| C/C=C\[C]O | 139 ± 1 | 37 ± 1 |
| CCC=C=O | 241 ± 1 | -171 ± 1 |
| CC1CC1=O | 276 ± 1 | -92 ± 1 |
| CC1=CC1=O.[H][H] | 300 ± 1 | 53 ± 1 |
| C.O=C1C=C1 | 332 ± 1 | 15 ± 1 |
| CC1(O)C=C1 | 354 ± 2 | -15 ± 1 |

**CC1CCN(C)/C1=C/O**

| product | barrier (kJ/mol) | reaction energy (kJ/mol) |
|---|---|---|
| C[C@@H]1CCN(C)[C@]12CO2 | 252 ± 3 | 43 ± 3 |
| C[C@@H]1CCN(C)[C@@H]1C=O | 277 ± 3 | -20 ± 3 |
| C.CN1CCC=C1C=O | 282 ± 3 | 35 ± 3 |
| C/C=C(/C=O)N(C)CC | 389 ± 3 | 31 ± 3 |

**BrC1=NOCC1.FC(Br)C1=CC1**

| product | barrier (kJ/mol) | reaction energy (kJ/mol) |
|---|---|---|
| FC(Br)C1(N2OCC=C2Br)CC1 | 125 ± 4 | -142 ± 4 |
| F/C(Br)=C1/C[C@@H]1N1OCC[C@@H]1Br | 132 ± 4 | -91 ± 4 |

**C#CC(C)CS.COC1=NC1F**

| product | barrier (kJ/mol) | reaction energy (kJ/mol) |
|---|---|---|
| CO[C@@]1(C=C=C(C)CS)N[C@@H]1F | 125 ± 4 | -114 ± 4 |
| C#C[C@@H](C)CS[C@]1(OC)N[C@H]1F | 169 ± 4 | -90 ± 4 |
| COC1=C(F)N1/C=C/C(C)CS | 217 ± 4 | 91 ± 4 |

**CC(O)(Cl)CS.O=C=C(O)F**

| product | barrier (kJ/mol) | reaction energy (kJ/mol) |
|---|---|---|
| CC(O)(Cl)CS.O=CF.[C-]#[O+] | 114 ± 3 | -175 ± 3 |
| C[C@@](Cl)(CS)OC(=O)[C@@H](O)F | 149 ± 3 | -223 ± 3 |

**CC(C)([OH2+])F**

| product | barrier (kJ/mol) | reaction energy (kJ/mol) |
|---|---|---|
| CC(C)=[OH+].F | 123 ± 2 | -55 ± 1 |

**CC1=CPC2=C1CN2**

| product | barrier (kJ/mol) | reaction energy (kJ/mol) |
|---|---|---|
| CC1=C2CNC2=PC1 | 80 ± 2 | -44 ± 2 |
| CC1=C2CNC2P=C1 | 86 ± 2 | -9 ± 2 |
| C=C1C(=N)PC=C1C | 108 ± 2 | -132 ± 2 |
| CC1=C2CN=C2PC1 | 362 ± 2 | -13 ± 2 |